Calculated reaction path (gas phase, electronic energies; ±0.7 kcal/mol)

B/C(=C/C(C)(C)C)CS → CC(C)(C)CC12[BH2-][S+]1C2

24
reactant, positions in Å
B -1.7 2.5 -0.2
C -0.6 1.4 0.2
C -0.8 0.2 -0.4
C 0.0 -1.1 -0.2
C -0.5 -2.1 -1.2
C -0.1 -1.6 1.2
C 1.5 -0.8 -0.6
C 0.4 1.8 1.1
S 1.6 3.0 0.4
H -1.7 3.5 0.3
H -2.5 2.2 -1.0
H -1.6 0.1 -1.1
H 0.0 -3.1 -1.1
H -1.6 -2.3 -0.9
H -0.5 -1.8 -2.2
H -1.2 -1.8 1.5
H 0.3 -0.9 2.0
H 0.4 -2.6 1.3
H 2.0 -1.8 -0.5
H 2.0 -0.1 0.1
H 1.6 -0.5 -1.6
H 1.0 1.0 1.6
H 0.0 2.4 2.0
H 1.9 2.2 -0.7

24
transition state, 40.9 kcal/mol above the reactant
B -1.2 2.8 -0.1
C -0.7 1.3 0.4
C -0.7 0.2 -0.5
C 0.1 -1.1 -0.3
C -0.5 -2.1 -1.3
C -0.1 -1.6 1.2
C 1.6 -0.9 -0.5
C 0.4 1.7 1.4
S 0.9 2.9 0.1
H -1.6 3.5 0.8
H -1.6 3.0 -1.2
H -1.3 0.3 -1.3
H 0.0 -3.0 -1.2
H -1.5 -2.2 -1.1
H -0.3 -1.7 -2.3
H -1.2 -1.8 1.3
H 0.3 -1.0 1.9
H 0.4 -2.6 1.3
H 2.1 -1.9 -0.4
H 2.1 -0.2 0.1
H 1.8 -0.6 -1.6
H 1.1 1.0 1.6
H -0.0 2.2 2.2
H 0.3 1.5 -0.7

24
product, -10.3 kcal/mol relative to the reactant
B -1.2 2.9 -0.1
C -0.6 1.5 0.3
C -0.7 0.2 -0.5
C 0.2 -1.0 -0.3
C -0.2 -2.0 -1.4
C -0.1 -1.7 1.0
C 1.7 -0.7 -0.4
C 0.2 1.7 1.6
S 0.9 2.7 0.2
H -1.6 3.6 0.8
H -1.5 3.1 -1.2
H -1.7 -0.1 -0.4
H 0.4 -2.9 -1.3
H -1.2 -2.2 -1.4
H 0.1 -1.6 -2.4
H -1.2 -2.0 1.1
H 0.1 -1.0 1.9
H 0.5 -2.6 1.1
H 2.3 -1.6 -0.4
H 2.0 -0.0 0.4
H 1.9 -0.2 -1.4
H 0.8 0.9 1.9
H -0.3 2.3 2.3
H -0.6 0.6 -1.6

Bond lengths, start to saddle to product (Å; atoms in order): S9–H24 1.34, 1.79, 3.11; B1–S9 3.39, 2.08, 2.08; C2–S9 2.75, 2.29, 1.88; C3–H24 3.37, 1.58, 1.09


C=C(OC)[C@H](C)[C@@H](C)CCl → C/C=C(/C)OC.C/C=C\Cl

25
reactant, positions in Å
C -0.3 1.0 -2.1
C -0.1 0.1 -1.2
O -0.7 -1.2 -1.3
C -1.6 -1.4 -2.3
C 0.8 0.2 -0.0
C 1.9 -0.9 -0.1
C 0.0 0.1 1.3
C 0.9 0.1 2.5
C -1.0 1.2 1.4
Cl -0.3 2.9 1.4
H -1.0 1.0 -2.9
H 0.2 2.0 -2.0
H -2.0 -2.4 -2.2
H -2.4 -0.7 -2.3
H -1.1 -1.3 -3.3
H 1.3 1.1 -0.1
H 2.3 -0.9 -1.1
H 2.6 -0.8 0.6
H 1.4 -1.9 0.1
H -0.6 -0.8 1.3
H 0.3 0.2 3.4
H 1.5 -0.8 2.6
H 1.6 1.0 2.5
H -1.6 1.2 2.3
H -1.7 1.2 0.5

25
transition state, 62.5 kcal/mol above the reactant
C -0.6 1.1 -1.5
C 0.1 -0.1 -1.2
O -0.5 -1.3 -1.5
C -1.5 -1.4 -2.4
C 1.0 -0.1 -0.2
C 1.8 -1.4 0.1
C -0.1 0.3 1.4
C 1.0 0.6 2.4
C -1.0 1.3 1.2
Cl -0.6 3.0 1.6
H -1.4 1.1 -2.3
H 0.1 2.0 -1.6
H -1.7 -2.4 -2.6
H -2.4 -0.9 -2.1
H -1.2 -0.9 -3.4
H 1.6 0.8 -0.2
H 2.2 -1.8 -0.8
H 2.6 -1.2 0.8
H 1.1 -2.1 0.6
H -0.5 -0.7 1.5
H 0.6 0.9 3.4
H 1.6 -0.3 2.5
H 1.7 1.4 2.1
H -2.1 1.1 1.3
H -1.1 1.3 -0.4

25
product, 23.3 kcal/mol relative to the reactant
C 0.0 1.3 -1.6
C 0.7 0.1 -1.1
O -0.1 -1.0 -0.8
C -1.3 -1.2 -1.6
C 2.0 0.0 -1.0
C 2.7 -1.2 -0.5
C -1.5 0.1 1.9
C -0.0 0.2 2.3
C -2.3 1.0 1.6
Cl -1.9 2.7 1.6
H -0.5 1.2 -2.5
H 0.7 2.1 -1.7
H -1.7 -2.1 -1.2
H -2.0 -0.3 -1.3
H -1.1 -1.2 -2.6
H 2.6 0.9 -1.1
H 3.6 -1.5 -1.2
H 3.2 -1.1 0.5
H 2.1 -2.1 -0.5
H -1.9 -0.9 1.9
H 0.1 -0.2 3.3
H 0.6 -0.4 1.6
H 0.3 1.2 2.3
H -3.3 0.9 1.3
H -0.7 1.6 -0.8

Changing bonds at start, saddle and product (Å; atoms numbered as listed): C5–C7 1.54, 2.01, 4.51; C9–H25 1.09, 1.56, 2.98; C1–H25 2.93, 1.24, 1.09